Calculated barriers for different R in [R]C=CC=C with formic acid (addition) (gas phase, no zero-point energy; relative to separate molecules; lowest routes found; ±0.4 kcal/mol)

R = mercapto: C=C/C=C/S.O=CO → C/C=C\C(S)C(=O)O

R,barrier relative to R = H / kcal/mol,reaction energy / kcal/mol
hydroxymethyl,-2.1,-26.8
H,0.0,-26.6
methoxy,0.9,-19.8
chloromethyl,3.4,-24.9
mercapto,4.4,-23.0
(R = H: 42.1 kcal/mol)